Calculated reactions (gas phase, no zero-point energy; relative to separate molecules; ±0.7 kcal/mol)

O=C(Cl)C1=N[N:3]2[C@H](O1)[C@H:2]2[NH2:1] → O=C(Cl)C1=N[NH:3]C([CH:2]=[NH:1])O1 (rearrangement): broken N1–H4, C2–N3; formed N3–H4; barrier 22.5 kcal/mol

N[C@@H:1]1[C@H:2]2O[C:3](C(=O)Cl)=N[N:4]12 → N[C:1]1=[CH:2]O[CH:3](C(=O)Cl)N=[N:4]1 (rearrangement): broken C1–H5, C2–N4; formed C3–H5; barrier 29.3 kcal/mol

N[C@@H:1]1[C@H:2]2[O:3]C(C(=O)Cl)=N[N:4]12 → N/[CH:1]=[CH:2]/[N:4]=N\C(C(=O)Cl)=[O:3] (rearrangement): broken C1–N4, C2–O3; barrier 30.4 kcal/mol

N[C@@H]1[C@H:1]2OC(C(Cl)=[O:2])=N[N:3]12 → N[C@@H]1[C@@H:1]2OC(=C(Cl)[O:2]2)N=[N:3]1 ([1,5] shift of a group): broken C1–N3; formed C1–O2; barrier 63.4 kcal/mol

* * *

O=[C:3]=NC(F)=[S:4].SCOC[CH:2]=[NH:1] → O=[C:3]1N=C(F)[S:4][CH:2](COCS)[NH:1]1 ([4+2] cycloaddition): formed N1–C3, C2–S4; barrier 4.3 kcal/mol

FC(=S)N=[C:3]=[O:2].N=CCOC[SH:1] → N=CCOC[S:1]/[C:3](=N\C(F)=S)[OH:2] (addition): broken S1–H4; formed S1–C3, H4–O2; barrier 36.9 kcal/mol

* * *

CC[C:2]#C[CH2:1]C.C[C:3]1=[CH:4][SiH]1O → CC[C:2](=C=[CH:1]C)[C@@H:4]1[Si@H](O)[C@H:3]1C (addition): broken C1–H5; formed C2–C4, H5–C3; barrier 29.7 kcal/mol

CC[C:1]#C[CH2:2]C.C[C:3]1=[CH:4][SiH]1O → CC[C:1](=C=[CH:2]C)[C@H:4]1[Si@H](O)[C@@H:3]1C (addition): broken C2–H5; formed C1–C4, H5–C3; barrier 30.3 kcal/mol

CC[C:1]#[C:2]CC.C[C:3]1=[CH:4][SiH:5]1O → CC[C:1]1=[CH:4][C@:3]2(C)[C@@:2]1(CC)[Si@@H:5]2O (two become one): broken C4–Si5; formed C1–C4, C2–C3, C2–Si5; barrier 39.4 kcal/mol

CC[C:1]#[C:2]CC.C[C:3]1=C[SiH:4]1O → CC/[CH:1]=[C:2](CC)/[C:3](C)=C\[Si-:4]=[OH+] (two become one): broken C3–Si4, Si4–H5; formed C1–H5, C2–C3; barrier 52.9 kcal/mol

CCC#C[CH2:1]C.C[C:2]1=[CH:3][SiH]1O → CCC#C[C@@H:1](C)[C@:2]1(C)[Si@@H](O)[CH2:3]1 (addition): broken C1–H4; formed C1–C2, H4–C3; barrier 82.2 kcal/mol

* * *

CCC(S)[CH:4]=[CH2:3].SC1=[C:1]2O[CH:2]12 → CC[C@H](S)[C@@H:4]1[C@:1]2(O[CH:2]=C2S)[CH2:3]1 (two become one): broken C1–C2; formed C1–C3, C1–C4; barrier -1.8 kcal/mol

* * *

C=C[C@:3]12C[C@H:4]1[NH:5]2.FC(=S)O[CH:2]=[CH2:1] → C=C[C@:3]1([C@H:2](OC(F)=S)[CH3:1])C[CH:4]=[N:5]1 (two become one): broken C3–C4, N5–H6; formed C1–H6, C2–C3; barrier 29.3 kcal/mol

* * *

CN[C@H](C)[C@H:2](C=[CH2:1])[CH2:3][OH:4] → CNC(C)/[CH:2]=C/[CH3:1].[CH2:3]=[O:4] (loss of formaldehyde): broken C2–C3, O4–H5; formed C1–H5; barrier 47.7 kcal/mol

C[C@H:3]([C@H:2](C=[CH2:1])CO)[NH:4]C → C/[CH:3]=[N:4]/C.OC/[CH:2]=C/[CH3:1] (fragmentation): broken C2–C3, N4–H5; formed C1–H5; barrier 51.3 kcal/mol

C=C[C@@H:1]([C@@H](C)NC)[CH2:2][OH:3] → C=C[C:1](C(C)NC)=[CH2:2].[OH2:3] (loss of water): broken C1–H4, C2–O3; formed O3–H4; barrier 75.3 kcal/mol

CN[C@H](C)[C@@H](C[OH:3])[CH:2]=[CH2:1] → CN[C@H](C)[C@H]1C[O:3][CH2:1][CH2:2]1 (rearrangement): broken O3–H4; formed C1–O3, C2–H4; barrier 78.3 kcal/mol

* * *

O=[C:1]=C[CH2:2][O:3]/N=[C:4](\F)Cl → O=[C:1](C=[CH2:2])[C:4](F)(Cl)N=[O:3] ([3,3] sigmatropic shift): broken C2–O3; formed C1–C4; barrier 41.4 kcal/mol

O=[C:1]=C[CH2:2][O:3]/N=C(\F)Cl → O=[C:1](C=[CH2:2])[O:3]/N=C(\F)Cl ([1,3] shift of a group): broken C2–O3; formed C1–O3; barrier 44.2 kcal/mol

O=[C:1]=[CH:2]CO/N=[C:3](\F)[Cl:4] → O=[C:1]([CH:2]1CON=[C:3]1F)[Cl:4] (rearrangement): broken C3–Cl4; formed C1–Cl4, C2–C3; barrier 48.2 kcal/mol

O=[C:1]=[CH:2][CH2:3][O:4]/N=[C:5](\F)Cl → O=[C:1]1[C@H:2]([C@@:5](F)(Cl)N=[O:4])[CH2:3]1 (rearrangement): broken C3–O4; formed C1–C3, C2–C5; barrier 65.5 kcal/mol

* * *

C=C(O)C[CH:1]([NH2:2])[Cl:3] → C=C(O)C[CH:1]=[NH:2].[ClH:3] (loss of hydrogen chloride): broken C1–Cl3, N2–H4; formed Cl3–H4; barrier 29.3 kcal/mol

C=C(O)[CH2:1][CH:2](N)[Cl:3] → C=C(O)/[CH:1]=[CH:2]/N.[ClH:3] (loss of hydrogen chloride): broken C1–H4, C2–Cl3; formed Cl3–H4; barrier 31.1 kcal/mol

OC(=[CH2:1])[CH2:2][CH:3](Cl)[NH2:4] → Cl[CH:3]=[NH:4].OC([CH3:1])=[CH2:2] (fragmentation): broken C2–C3, N4–H5; formed C1–H5; barrier 55.9 kcal/mol